Computed reactions and their energies (electronic energies, gas phase; products apart; from a machine-learned potential)

CN(C)CC(=S)c1ccc(C(F)(F)F)cc1
→ C=C(S)c1ccc(C(F)(F)F)cc1.C=NC: reaction energy +17.7 ± 1.1 kcal/mol
→ C[NH+](C)/C=C(\[S-])c1ccc(C(F)(F)F)cc1: reaction energy +5.2 ± 1.1 kcal/mol  ([1,2] hydrogen shift)

---

CC(=O)OCC(=S)Cc1ccccc1
→ CC1(O)OC=C(Cc2ccccc2)S1: reaction energy +5.5 ± 1.0 kcal/mol

---

C=CCCC=S
→ C=CCSC=C: reaction energy +1.9 ± 0.4 kcal/mol  ([3,3] sigmatropic shift)
→ C1C[C@@H]2C[C@H]1S2: reaction energy -11.3 ± 0.4 kcal/mol
→ CC1CC=CS1: reaction energy -21.5 ± 0.4 kcal/mol
→ C1=CCSCC1: reaction energy -19.3 ± 0.4 kcal/mol
→ C=CC/C=C/S: reaction energy +0.7 ± 0.4 kcal/mol  ([1,3] hydrogen shift)
→ C1=CSCCC1: reaction energy -21.7 ± 0.4 kcal/mol
→ SC1C=CCC1: reaction energy -17.8 ± 0.4 kcal/mol